Calculated reaction path (electronic energies, gas phase; from a machine-learned potential, ±2 kJ/mol)

C=C=C(C)OC(=O)P → C=CC1(C)OC(=O)P1

15
reactant, positions in Å
C 1.91 -0.02 1.50
C 0.99 0.41 0.68
C 0.04 0.83 -0.13
C -0.99 1.86 0.19
O -0.01 0.36 -1.44
C -0.49 -0.90 -1.67
O -0.58 -1.30 -2.79
P -1.11 -1.85 -0.18
H 2.88 0.46 1.56
H 1.73 -0.88 2.13
H -0.93 2.67 -0.53
H -1.99 1.42 0.11
H -0.85 2.25 1.19
H -1.23 -3.04 -0.93
H 0.15 -2.17 0.36

15
transition state, 131 kJ/mol above the reactant
C 0.97 -0.53 1.84
C 0.13 -0.40 0.79
C -0.12 0.56 -0.15
C 0.10 2.01 0.08
O -0.74 0.35 -1.33
C -1.23 -0.87 -1.80
O -2.00 -0.81 -2.72
P -0.77 -2.43 -0.94
H 2.00 -0.19 1.79
H 0.67 -1.09 2.72
H 0.74 2.41 -0.70
H -0.85 2.55 0.03
H 0.56 2.18 1.05
H 0.62 -2.19 -1.09
H -0.56 -1.43 0.46

15
product, -109 kJ/mol relative to the reactant
C 0.09 -0.04 2.33
C -0.57 -0.37 1.22
C -0.13 -0.05 -0.17
C 0.99 0.95 -0.28
O -1.30 0.44 -0.92
C -1.39 -0.51 -1.89
O -2.17 -0.53 -2.78
P 0.00 -1.60 -1.25
H 1.02 0.52 2.30
H -0.28 -0.33 3.30
H 1.17 1.20 -1.33
H 0.73 1.87 0.25
H 1.91 0.55 0.14
H 0.94 -1.07 -2.17
H -1.50 -0.92 1.29

Bond lengths, start to saddle to product (Å; atoms in order): P8-H15 1.41, 1.73, 3.03; C2-H15 2.73, 1.28, 1.08; C3-P8 2.93, 3.15, 1.89